Computed reactant, transition state and product (gas phase, electronic energies; ±0.03 eV)

CCCCOC(=S)C(=O)CC → C=CCC.CCC(=O)C(=O)S

Start (Å)
C -3.2 0.6 -1.4
C -2.7 0.4 0.0
C -1.9 1.6 0.6
C -0.6 1.9 -0.2
O 0.2 0.7 -0.4
C 1.0 0.4 0.5
S 1.3 1.1 1.9
C 1.6 -1.0 0.2
O 0.9 -1.8 -0.4
C 3.0 -1.3 0.6
C 3.5 -2.7 0.2
H -3.8 1.6 -1.4
H -3.9 -0.2 -1.7
H -2.4 0.7 -2.1
H -2.1 -0.5 0.0
H -3.5 0.2 0.7
H -1.6 1.4 1.6
H -2.5 2.5 0.6
H -0.9 2.2 -1.3
H -0.0 2.7 0.2
H 3.0 -1.2 1.7
H 3.6 -0.5 0.2
H 3.5 -2.8 -0.9
H 2.9 -3.4 0.6
H 4.5 -2.8 0.5

Saddle point (Å), 1.96 eV above the start
C -3.5 0.6 -1.1
C -2.4 0.4 -0.1
C -1.6 1.7 0.2
C -0.7 2.1 -0.8
O 1.2 1.4 -0.3
C 1.2 0.5 0.6
S 0.5 0.8 2.1
C 1.6 -0.9 0.3
O 0.9 -1.6 -0.4
C 3.0 -1.3 0.8
C 3.3 -2.8 0.4
H -4.2 1.4 -0.9
H -4.1 -0.3 -1.2
H -3.1 0.8 -2.1
H -1.8 -0.4 -0.3
H -2.9 0.1 0.9
H -0.8 1.4 1.1
H -2.1 2.5 0.7
H -0.5 1.4 -1.7
H -0.3 3.1 -0.9
H 3.0 -1.1 1.8
H 3.7 -0.6 0.3
H 3.2 -3.0 -0.6
H 2.6 -3.4 1.0
H 4.3 -3.0 0.8

Product (Å), 0.40 eV from the start
C -4.3 1.9 -1.5
C -3.1 1.3 -0.8
C -2.1 2.4 -0.3
C -0.9 2.5 -0.6
O 1.7 0.3 0.4
C 1.2 -0.7 0.8
S -0.5 -0.8 1.2
C 2.0 -2.0 1.0
O 1.4 -2.9 1.4
C 3.5 -1.9 0.8
C 4.2 -3.2 1.0
H -4.8 2.6 -0.9
H -4.9 1.1 -1.9
H -3.9 2.4 -2.4
H -2.5 0.6 -1.4
H -3.4 0.7 0.0
H -0.8 0.4 0.8
H -2.6 3.1 0.4
H -0.4 1.8 -1.3
H -0.2 3.3 -0.3
H 3.9 -1.1 1.4
H 3.6 -1.5 -0.2
H 3.7 -4.0 0.3
H 4.0 -3.6 2.0
H 5.2 -3.1 0.8

Bond lengths, start to saddle to product (Å; atoms in order): C3–H17 1.09, 1.25, 2.65; C4–O5 1.44, 2.11, 3.54; S7–H17 2.94, 1.78, 1.34


CCCN(C)C(C)(N)N=C=O → C/C(N)=N/C=O.CC/C=N/C

Start (Å)
C 2.9 0.0 0.7
C 1.6 -0.2 1.5
C 0.5 -0.8 0.7
N 0.1 0.0 -0.4
C 0.5 -0.6 -1.7
C -1.3 0.4 -0.4
C -1.7 1.3 -1.6
N -1.5 1.1 0.9
N -2.2 -0.8 -0.4
C -2.7 -1.4 0.5
O -3.2 -2.1 1.3
H 2.7 0.7 -0.1
H 3.3 -0.9 0.3
H 3.7 0.5 1.3
H 1.9 -0.9 2.4
H 1.3 0.7 2.0
H -0.3 -1.0 1.4
H 0.8 -1.8 0.4
H 1.6 -0.9 -1.6
H 0.4 0.2 -2.5
H -0.1 -1.4 -1.9
H -1.7 0.7 -2.5
H -1.0 2.1 -1.6
H -2.7 1.6 -1.4
H -2.5 1.4 1.0
H -0.9 1.9 1.0

Saddle point (Å), 2.04 eV above the start
C 2.6 0.2 1.8
C 1.1 -0.2 1.7
C 0.9 -0.7 0.3
N 0.2 -0.1 -0.7
C 0.3 -0.9 -2.0
C -1.2 0.5 -0.5
C -1.6 1.2 -1.8
N -1.0 1.5 0.5
N -2.1 -0.5 -0.2
C -1.8 -1.5 0.6
O -2.5 -2.3 1.2
H 2.9 1.0 1.1
H 3.3 -0.6 1.6
H 2.9 0.6 2.8
H 0.9 -0.9 2.4
H 0.5 0.7 1.9
H -0.6 -1.7 0.7
H 1.5 -1.6 0.0
H 1.2 -1.5 -1.9
H 0.5 -0.2 -2.8
H -0.6 -1.5 -2.1
H -1.7 0.5 -2.6
H -0.8 1.9 -2.1
H -2.5 1.7 -1.7
H -1.9 1.5 1.1
H -1.0 2.5 0.2

Product (Å), 0.25 eV from the start
C 2.9 0.7 1.8
C 1.5 0.5 1.3
C 1.4 -0.4 0.1
N 0.9 0.0 -1.0
C 1.0 -0.9 -2.1
C -2.1 0.2 -0.4
C -2.2 1.2 -1.6
N -2.0 0.8 0.8
N -2.2 -1.1 -0.6
C -2.0 -1.9 0.5
O -1.7 -1.6 1.6
H 3.4 1.3 1.0
H 3.4 -0.2 2.0
H 2.9 1.3 2.7
H 0.9 -0.1 2.1
H 0.9 1.4 1.1
H -2.1 -3.0 0.2
H 1.9 -1.4 0.2
H 1.6 -1.8 -1.9
H 1.4 -0.4 -3.0
H -0.0 -1.2 -2.4
H -2.6 0.7 -2.4
H -1.1 1.4 -1.9
H -2.7 2.1 -1.4
H -1.8 0.2 1.6
H -1.9 1.8 0.8

Bond lengths, start to saddle to product (Å; atoms in order): C3–H17 1.09, 1.82, 4.40; N4–C6 1.44, 1.58, 3.12; C10–H17 2.54, 1.16, 1.10